Calculated barriers (gas phase, electronic energies; from a machine-learned potential)

C[C@]1(S)SC[C@H]2N[O:1][C@:2]21[SH:3]>>C[C@]1(S)SC[C@@H](N[OH:1])[C:2]1=[S:3]
broken O1–C2, S3–H4; formed O1–H4
activation energy 143 ± 3 kJ/mol

C[C@]1(S)SC[C@H]2N[O:1][C@:2]21S>>C[C@]1(S)SC[C@@H](N[O-:1])[C:2]1=[SH+]
broken O1–C2
activation energy 201 ± 9 kJ/mol

* * *

CC#CC1(C)CC[N:1]=C([NH2:2])O1>>CC#CC1(C)CC[NH:1]C(=[NH:2])O1
broken N2–H3; formed N1–H3
activation energy 206 ± 3 kJ/mol

CC#CC1(C)CCN=[C:1]([NH2:2])[O:3]1>>CC#CC(C)(CCN=[C:1]=[NH:2])[OH:3]
broken C1–O3, N2–H4; formed O3–H4
activation energy 265 ± 3 kJ/mol

CC#C[C:1]1(C)[CH2:2]C[N:3]=C(N)[O:4]1>>CC#C/[C:1](C)=[CH:2]/C[NH:3]C(N)=[O:4]
broken C1–O4, C2–H5; formed N3–H5
activation energy 271 ± 3 kJ/mol

CC#C[C:1]1(C)[CH2:2]C[N:3]=C(N)[O:4]1>>CC#C/[C:1](C)=[CH:2]\C[NH:3]C(N)=[O:4]
broken C1–O4, C2–H5; formed N3–H5
activation energy 349 ± 3 kJ/mol

* * *

CC1=CO[C:1](C)([Br:2])[CH2:3]1>>Cc1co[c:1](C)[cH:3]1.[BrH:2]
broken C1–Br2, C3–H4; formed Br2–H4
activation energy 116 ± 2 kJ/mol

CC1=CO[C:1](C)([Br:2])[CH2:3]1>>CC1=CO[C@H:1](C)[C@@H:3]1[Br:2]
broken C1–Br2, C3–H4; formed C1–H4, Br2–C3
activation energy 204 ± 2 kJ/mol

CC1=[CH:1][O:2][C:3](C)([Br:4])C1>>C/C(C[C:3](C)=[O:2])=[CH:1]/[Br:4]
broken C1–O2, C3–Br4; formed C1–Br4
activation energy 238 ± 2 kJ/mol

C[C:1]1=C[O:2][C:3](C)(Br)C1>>C[C@@:1]1(C=[O:2])C[C@@:3]1(C)Br
broken O2–C3; formed C1–C3
activation energy 255 ± 9 kJ/mol

C[C:1]1=C[O:2][C:3](Br)([CH3:4])C1>>C[CH:1](C=[O:2])C[C:3](Br)=[CH2:4]
broken O2–C3, C4–H5; formed C1–H5
activation energy 322 ± 2 kJ/mol